Easiest reactions found, calculated (electronic energies, gas phase; reactants and products apart; closed-shell steps only; from a machine-learned potential)

reaction, barrier, reaction energy (kcal/mol)
CC1(C(=S)C#N)CC1 -> C=C(CC)C(=S)C#N | 60.2 ± 2.1 | -6.8 ± 0.6
CC1(C(=S)C#N)CC1 -> C=C1CC1.N=C=C=S | 87.7 ± 0.6 | 78.4 ± 2.1
CC(C)=C1NC=C([SiH3])SN1 -> CC(C)C1=NSC([SiH3])=CN1 | 54.8 ± 0.7 | -10.7 ± 0.7
CC(C)=C1NC=C([SiH3])SN1 -> C=C(C)C(=N)N/C=C(/[SiH3])S | 57.0 ± 0.7 | -3.0 ± 0.7
CC(C)=C1NC=C([SiH3])SN1 -> CC(C)=C=N.N=CC([SiH3])=S | 60.8 ± 0.7 | 37.9 ± 0.7
FCC1CCCC1 -> C=C1CCCC1.F | 63.4 ± 0.5 | 11.2 ± 0.5
FCC1CCCC1 -> C1C[C@H]2C[C@H]2C1.F | 79.6 ± 0.5 | 16.6 ± 0.5
FCC1CCCC1 -> C1C[C@@H]2C[C@H]1C2.F | 93.1 ± 0.5 | 21.9 ± 0.5
FCC1CCCC1 -> C=CCCCCF | 97.4 ± 0.5 | 16.2 ± 0.5
FCC1CCCC1 -> FC=C1CCCC1.[H][H] | 115.1 ± 0.5 | 34.4 ± 0.5
CC1=C(Br)C1C.N=C=C1CC1Cl -> C[C@H]1[C@@H](Br)[C@]1(C)[C@]1(C#N)C[C@@H]1Cl | 12.2 ± 0.8 | -82.8 ± 0.8
CC[C@@]1(P)[C@@H](C)[C@H]1S -> CCC(=P)C(C)CS | 60.5 ± 0.6 | -7.3 ± 0.6
CC[C@@]1(P)[C@@H](C)[C@H]1S -> CCC(P)(C=S)CC | 61.1 ± 0.6 | -6.1 ± 0.6
NC1=CCCP1.OC1(S)C=CC1 -> N=C1PCC[C@H]1[C@@H]1CC[C@@]1(O)S | 34.5 ± 0.8 | -36.9 ± 0.8
NC1=CCCP1.OC1(S)C=CC1 -> N=C1PCC[C@H]1[C@H]1CC[C@]1(O)S | 34.6 ± 0.8 | -33.1 ± 0.8
NC1=CCCP1.OC1(S)C=CC1 -> N[C@H]1PCC[C@@H]1S[C@]1(O)C=CC1 | 46.3 ± 0.8 | -16.1 ± 0.8
C=C(C)C(Cl)(Br)C#CC -> Br.C=C=C=C(Cl)C(=C)C | 41.9 ± 0.7 | 19.3 ± 0.7
C=C(C)C(Cl)(Br)C#CC -> C=C=C=C(Br)C(=C)C.Cl | 49.8 ± 0.7 | 17.3 ± 0.6
C=C(C)C(Cl)(Br)C#CC -> C=C=C1C(C)(C)C1(Cl)Br | 56.3 ± 0.6 | 15.5 ± 0.6
C=C(C)C(Cl)(Br)C#CC -> C#CC.CC=C=C(Cl)Br | 73.1 ± 0.6 | 38.4 ± 0.6
C=C(C)C(Cl)(Br)C#CC -> CC1=CC(C)C(Br)=C1Cl | 73.7 ± 0.6 | -39.3 ± 0.6
C=C(C)C(Cl)(Br)C#CC -> C=C=C.CC=C=C(Cl)Br | 75.2 ± 0.6 | 39.7 ± 0.6
CC1CCON=C1S -> CC1CCONC1=S | 28.1 ± 0.6 | -2.6 ± 0.6
CC1CCON=C1S -> CC(CC=O)C(=N)S | 52.0 ± 2.1 | -30.3 ± 0.6
CC1CCON=C1S -> C/C=C(\S)N=O.C=C | 62.0 ± 0.6 | 43.5 ± 0.6
CC1CCON=C1S -> C=CC(C)/C(S)=N\O | 82.4 ± 0.6 | 9.9 ± 0.6
CC1CCON=C1S -> C=C[C@H](C)[C@@H](S)N=O | 83.0 ± 0.6 | 28.3 ± 0.6
CC1CCON=C1S -> C=C[C@H](C)[C@H](S)N=O | 85.3 ± 0.6 | 27.4 ± 0.6